Loss of methane: 6 computed examples (gas phase, no zero-point energy; products apart; closed-shell steps only; machine-learned potential)

barrier, reaction energy in eV
CC1(C(F)=S)CC/C1=C/O | C.O=CC1=C(C(F)=S)CC1 | 3.04 ± 0.03 | 0.50 ± 0.03
CCNOC(C)(N)O | C.CCNOC(N)=O | 3.36 ± 0.02 | -0.31 ± 0.02
CSCC(C)=O | C.CSC=C=O | 3.79 ± 0.02 | 1.13 ± 0.02
C=NC[C@@H]1C[C@@H](C)N[C@@H](N)C1 | C.C=NC[C@@H]1CC=N[C@@H](N)C1 | 3.87 ± 0.09 | 0.67 ± 0.03
CCCCC/C=C(/C)O | C.CCCCCC=C=O | 3.99 ± 0.02 | 0.72 ± 0.02
CC(=O)NCC(=O)CS(C)(=O)=O | C.CS(=O)(=O)CC(=O)CN=C=O | 3.99 ± 0.04 | 0.80 ± 0.04